Computed barriers and reaction energies (gas phase, no zero-point energy; reactants and products apart)

C=C(OC=[C:1]=N)[CH:2](C)NC → C=C(O/C=[CH:1]/[NH-])/[C:2](C)=[NH+]/C ([1,5] hydrogen shift): broken C2–H3; formed C1–H3; Ea = 1.73 ± 0.03 eV   ΔE 0.90 ± 0.09 eV

C=[C:1](OC=C=N)[CH:2](C)[NH:3]C → C/[CH:2]=[N:3]/C.C=[CH:1]OC=C=N (fragmentation): broken C1–C2, N3–H4; formed C1–H4; Ea = 4.53 ± 0.03 eV   ΔE 0.83 ± 0.03 eV

C[C:2]12[BH2-:1][S+:4]1[S:3]2.O=[N:5]C1NN1 → C[C:2](=[S:3])[S:4][BH2-:1][N+:5](=O)C1NN1 (two become one): broken B1–C2, S3–S4; formed B1–N5; Ea = 1.04 ± 0.09 eV   ΔE -1.57 ± 0.03 eV

N[C@@H]1OCC[CH2:4][C@@:3]1(F)[S:2]C#[CH:1] → C(=[CH2:1])=[S:2].NC1OCC[CH:4]=[C:3]1F (fragmentation): broken S2–C3, C4–H5; formed C1–H5; Ea = 2.12 ± 0.03 eV   ΔE 0.52 ± 0.03 eV

N[C@@H:4]1OCCC[C@@:3]1(F)[S:2]C#[CH:1] → C(=[CH2:1])=[S:2].N[C:4]1=[C:3](F)CCCO1 (fragmentation): broken S2–C3, C4–H5; formed C1–H5; Ea = 2.21 ± 0.04 eV   ΔE 0.39 ± 0.03 eV

C#CS[C@@:1]1([F:2])[C@H](N)OCC[CH2:3]1 → C#CS[C:1]1=[CH:3]CCOC1N.[FH:2] (loss of hydrogen fluoride): broken C1–F2, C3–H4; formed F2–H4; Ea = 2.53 ± 0.03 eV   ΔE 0.67 ± 0.03 eV

C#CS[C@]1(F)CCC[O:1][C@H:2]1[NH2:3] → C#CSC(F)(CCC[OH:1])[CH:2]=[NH:3] (rearrangement): broken O1–C2, N3–H4; formed O1–H4; Ea = 2.74 ± 0.03 eV   ΔE 0.77 ± 0.03 eV

N[C@@H]1O[CH2:2]CC[C@@]1(F)SC#[CH:1] → N[C@@H]1O[C@@H:2]2CC[C@@]1(F)S[C][CH2:1]2 (rearrangement): broken C2–H3; formed C1–C2, C1–H3; Ea = 2.86 ± 0.09 eV   ΔE 0.68 ± 0.03 eV

C#C[S:1][C@@:2]1(F)[C@H](N)OCC[CH2:3]1 → C#C[SH:1].NC1OCC[CH:3]=[C:2]1F (fragmentation): broken S1–C2, C3–H4; formed S1–H4; Ea = 3.11 ± 0.03 eV   ΔE 1.21 ± 0.03 eV

FC1C[C:1](F)([F:2])[CH2:3][SiH2:4]P1S → FC(C[C:1](F)=[CH2:3])P(S)[SiH2:4][F:2] (rearrangement): broken C1–F2, C3–Si4; formed F2–Si4; Ea = 1.70 ± 0.03 eV   ΔE -0.56 ± 0.03 eV

FC1(F)C[CH:2]([F:1])[P:4](S)[SiH2:3]C1 → FC1(F)C[CH:2]([P:4](S)[F:1])[SiH2:3]C1 (rearrangement): broken F1–C2, Si3–P4; formed F1–P4, C2–Si3; Ea = 2.40 ± 0.03 eV   ΔE -1.03 ± 0.03 eV

FC1(F)C[SiH2]P(S)[CH:2]([F:1])[CH2:3]1 → FC1(F)C[SiH2]P(S)[CH:2]=[CH:3]1.[FH:1] (loss of hydrogen fluoride): broken F1–C2, C3–H4; formed F1–H4; Ea = 2.75 ± 0.03 eV   ΔE 0.56 ± 0.03 eV

FC1C[C:1](F)([F:2])[CH2:3][SiH2]P1S → FC1C[C:1](F)=[CH:3][SiH2]P1S.[FH:2] (loss of hydrogen fluoride): broken C1–F2, C3–H4; formed F2–H4; Ea = 2.82 ± 0.03 eV   ΔE 0.85 ± 0.03 eV

FC1CC(F)(F)[CH2:1][SiH2:2][P:3]1[SH:4] → FC1CC(F)(F)[CH2:1][P:3]1[SiH2:2][SH:4] (rearrangement): broken C1–Si2, P3–S4; formed C1–P3, Si2–S4; Ea = 2.97 ± 0.03 eV   ΔE -0.09 ± 0.03 eV

FC1P(S)[SiH2]C[C:2](F)([F:3])[CH2:1]1 → FC1P(S)[SiH2]C[C:2](F)=[CH:1]1.[FH:3] (loss of hydrogen fluoride): broken C1–H4, C2–F3; formed F3–H4; Ea = 2.99 ± 0.03 eV   ΔE 1.00 ± 0.03 eV

CC[C@@:1]1([SH:2])[C@](C)(O)[N:3]1C → CC[C:1](C(C)(O)[NH:3]C)=[S:2] (rearrangement): broken C1–N3, S2–H4; formed N3–H4; Ea = 1.07 ± 0.03 eV   ΔE -0.65 ± 0.03 eV

C=N/[N:1]=[CH:2]/C.CSC(=[S:3])[CH2:4]Cl → C=N[NH:1][CH:2](C)[S:3]/C(SC)=[CH:4]\Cl (addition): broken C4–H5; formed N1–H5, C2–S3; Ea = 1.16 ± 0.03 eV   ΔE -0.26 ± 0.03 eV

C/C=N/[N:2]=[CH2:1].CSC(=[S:3])[CH2:4]Cl → C/C=N/[N:2]([CH3:1])[S:3]/C(SC)=[CH:4]/Cl (addition): broken C4–H5; formed C1–H5, N2–S3; Ea = 1.62 ± 0.03 eV   ΔE 0.07 ± 0.03 eV